Lowest calculated barriers found (gas phase, electronic energies; products apart; from a machine-learned potential)

C=COC(C)C#CCO

| product | barrier (eV) | reaction energy (eV) | kind |
|---|---|---|---|
| CC=C=C(CO)CC=O | 1.31 ± 0.02 | -0.79 ± 0.02 | [3,3] sigmatropic shift |
| C=CC#CCO.CC=O | 2.03 ± 0.02 | +0.24 ± 0.02 | loss of acetaldehyde |
| C=C=O.CC=C=CCO | 2.24 ± 0.02 | +0.18 ± 0.02 | loss of ketene |
| C=CC#CCO.C=CO | 2.92 ± 0.02 | +0.65 ± 0.02 |  |
| C=CO.CC=C=C=CO | 3.23 ± 0.02 | +0.78 ± 0.02 |  |


CS[C@H](Cl)N(C=O)[C@@](C)(N)O

| product | barrier (eV) | reaction energy (eV) | kind |
|---|---|---|---|
| CC(N)=O.CSC(Cl)/N=C/O | 0.76 ± 0.03 | +0.38 ± 0.03 |  |
| CC(=N)O.CSC(Cl)/N=C/O | 1.20 ± 0.03 | +0.84 ± 0.03 |  |
| CSC(Cl)N(C=O)C(C)=O.N | 1.87 ± 0.03 | +0.29 ± 0.03 | loss of ammonia |


CSP12=CC1(C)N2

| product | barrier (eV) | reaction energy (eV) | kind |
|---|---|---|---|
| CS/P=C/C(C)=N | 0.77 ± 0.02 | +0.09 ± 0.02 |  |
| C=S.CC1C=PN1 | 2.29 ± 0.02 | +2.00 ± 0.02 |  |


C=NC1=CC=C=C(C(=C)C)O1

| product | barrier (eV) | reaction energy (eV) | kind |
|---|---|---|---|
| C=NC(=O)/C=C\C#CC(=C)C | 0.47 ± 0.03 | -0.90 ± 0.03 | ring opening |
| C=N[C@]12C=CC3=C(O1)[C@]3(C)C2 | 2.26 ± 0.03 | +1.12 ± 0.03 |  |